Calculated reactions, lowest barriers found (gas phase, electronic energies; products apart; machine-learned potential, ±0.015 eV)

Reactions of NC(=O)C[SiH3]

| product | barrier (eV) | reaction energy (eV) | kind |
|---|---|---|---|
| C=C(N)O[SiH3] | 1.20 | 0.12 | [1,3] shift of a group |
| N=C(O)C[SiH3] | 1.96 | 0.49 | [1,3] hydrogen shift |
| C=C=O.N[SiH3] | 1.99 | 1.15 | loss of ketene |
| N/C(O)=C/[SiH3] | 2.59 | 0.80 | [1,3] hydrogen shift |
| N.O=C=C[SiH3] | 3.17 | 1.26 | loss of ammonia |
| C[SiH2]O[C]N | 3.58 | 0.47 |  |

Reactions of CCC1=C=C(OC)OCO1

| product | barrier (eV) | reaction energy (eV) | kind |
|---|---|---|---|
| C=O.CCC#CC(=O)OC | 0.72 | -0.57 | retro-[4+2] cycloaddition |
| CCC1=C(C)C(=O)OCO1 | 1.64 | -3.06 | [1,3] shift of a group |